Isomers, calculated energies in kcal/mol (gas phase, no zero-point energy; best shapes found; machine-learned potential)

OC1=NCC=NC1  0.0
O=C1CNC2CN12  21.4 ± 0.5
[O-]C1=NCC=[NH+]C1  34.4 ± 0.5

CC(C=C=O)c1ccc(F)cc1  0.0
O=C=CCCc1ccc(F)cc1  0.8 ± 0.8
O=C[C@H]1C[C@H]1c1ccc(F)cc1  5.0 ± 0.8
O/C=C1\CC1c1ccc(F)cc1  23.8 ± 0.8
O=C[C@]12C[C@H]1[C@@]21C=CC(F)=CC1  54.3 ± 0.9

Nc1ccc(C(N)CC(=O)O)cc1  0.0
N=C1C=CC(C(N)CC(=O)O)=CC1  29.4 ± 0.9
NC1=C[C@H]2N[C@@H](CC(=O)O)C2=CC1  48.8 ± 0.9

CCCC(C=O)C(C)=O  0.0
C=C(O)C(C=O)CCC  11.1 ± 0.4
C=C1O[C@H](O)[C@@H]1CCC  22.0 ± 0.4

CCC(C)(S)SSC  0.0
CCC(C)(SC)SS  1.5 ± 0.6
CSC(C)(CS)SC  8.9 ± 0.6
CCC(S)(SC)SC  10.2 ± 0.6

CC(=O)C(N)C[SiH3]  0.0
N[C@@H]1C[C@H]1CO[SiH3]  3.0 ± 0.5
NC(C[SiH3])CC=O  6.4 ± 0.5
N/C(=C\CO)C[SiH3]  11.5 ± 0.5
N[C@H](C[SiH3])[C@@H]1CO1  28.4 ± 0.5

C[C@]1(O)CC[C@H](CCl)N1  0.0
CC(=O)CCC(N)CCl  4.5 ± 0.6
C/C(O)=C\CC(N)CCl  15.1 ± 0.6
CC(=O)CCC([NH3+])[CH-]Cl  63.2 ± 0.6

NC1(N)SNCC1=S  0.0
NC(N)=C([S-])C[NH+]=S  9.9 ± 2.1
NC1(N)SN2CC21S  26.3 ± 0.6
N=C([NH3+])C1([S-])CNS1  35.6 ± 0.6

C=NCC(=C/O)/N=C/N  0.0
C=N/C=C(\C=O)NCN  3.3 ± 0.6
CN1CC1(C=O)/N=C/N  10.4 ± 0.6
C=NC/C(C=O)=N/CN  13.9 ± 0.6
C#[N+]C/C(=C/[O-])NCN  53.1 ± 2.1

CO/C(C)=C\S  0.0
COC(C)C=S  2.5 ± 0.4
C=C(S)COC  3.3 ± 0.4
CO[C@H]1C[C@H]1S  13.9 ± 0.4
[CH2-]/[O+]=C/CCS  53.8 ± 0.4